Computed reactant, transition state and product (electronic energies, gas phase; ±0.02 eV)

NC(O)(CCl)CCF → N.O=C(CCl)CCF (loss of ammonia)

Reactant (Å):
C 0.548 -0.140 0.265
O 0.246 0.001 1.640
N 1.619 -1.104 0.138
C -0.668 -0.698 -0.486
C 0.884 1.261 -0.241
Cl 2.436 1.847 0.411
C -1.943 0.085 -0.302
F -1.902 1.259 -1.054
H 0.484 -0.837 2.044
H 2.506 -0.670 0.367
H 1.683 -1.462 -0.806
H -0.451 -0.779 -1.554
H -0.831 -1.707 -0.103
H 0.124 1.970 0.066
H 0.969 1.267 -1.324
H -2.087 0.364 0.739
H -2.799 -0.486 -0.653

Transition state (Å), 1.73 eV above it:
C 0.410 -0.041 0.333
O 0.127 -0.064 1.654
N 1.583 -1.051 0.389
C -0.700 -0.633 -0.546
C 0.884 1.307 -0.216
Cl 2.430 1.823 0.515
C -2.000 0.110 -0.371
F -1.931 1.343 -1.021
H 1.153 -1.005 1.489
H 2.494 -0.615 0.283
H 1.494 -1.887 -0.177
H -0.429 -0.662 -1.605
H -0.864 -1.656 -0.198
H 0.143 2.055 0.037
H 1.035 1.289 -1.293
H -2.183 0.296 0.685
H -2.831 -0.437 -0.811

Product (Å), at 0.25 eV:
C 0.021 0.395 0.417
O 0.086 0.275 1.615
N 2.138 -1.647 0.142
C -1.068 -0.290 -0.388
C 0.945 1.273 -0.395
Cl 2.312 1.891 0.536
C -2.399 0.377 -0.129
F -2.341 1.692 -0.585
H 1.750 -1.849 1.054
H 2.865 -0.959 0.300
H 2.597 -2.489 -0.176
H -0.848 -0.277 -1.454
H -1.115 -1.326 -0.055
H 0.368 2.117 -0.771
H 1.330 0.699 -1.233
H -2.623 0.407 0.935
H -3.204 -0.120 -0.667

Changing bonds at start, saddle and product (Å; atoms numbered as listed): C1–N3 1.45, 1.55, 2.95; O2–H9 0.96, 1.40, 2.76; N3–H9 2.23, 1.18, 1.01


CC#CNC(N)SC → CC=C=N.CSC=N

Reactant (Å):
C -2.732 2.376 0.721
C -1.782 1.382 0.226
C -1.028 0.532 -0.180
N -0.138 -0.424 -0.563
C 1.251 -0.148 -0.175
N 1.865 1.026 -0.741
S 2.294 -1.542 -0.654
C 1.431 -2.878 0.190
H -2.695 3.292 0.135
H -2.509 2.629 1.757
H -3.748 1.988 0.686
H -0.205 -0.665 -1.544
H 1.246 -0.042 0.910
H 1.315 1.842 -0.502
H 1.895 0.957 -1.751
H 1.952 -3.795 -0.075
H 0.396 -2.938 -0.130
H 1.480 -2.742 1.269

Transition state (Å), 1.55 eV above it:
C -2.205 2.691 0.196
C -1.358 1.512 -0.109
C -1.333 0.257 -0.192
N -0.888 -0.948 -0.210
C 1.333 -0.173 0.072
N 1.283 1.059 -0.375
S 2.245 -1.411 -0.717
C 1.724 -2.820 0.279
H -1.989 3.520 -0.478
H -2.026 3.044 1.212
H -3.264 2.452 0.108
H -0.952 -1.352 -1.143
H 1.013 -0.352 1.088
H 0.236 1.510 -0.195
H 1.576 1.158 -1.342
H 2.154 -3.704 -0.184
H 0.638 -2.872 0.276
H 2.100 -2.725 1.294

Product (Å), at -0.07 eV:
C -2.584 2.157 0.388
C -1.327 1.461 -0.054
C -1.286 0.203 -0.410
N -1.202 -1.010 -0.615
C 1.912 0.117 -0.028
N 2.105 1.297 -0.455
S 2.488 -1.369 -0.759
C 1.765 -2.570 0.377
H -2.846 2.963 -0.298
H -2.451 2.596 1.376
H -3.422 1.464 0.434
H -1.343 -1.275 -1.588
H 1.321 -0.029 0.875
H -0.392 2.005 -0.115
H 2.662 1.302 -1.308
H 1.972 -3.553 -0.038
H 0.690 -2.419 0.437
H 2.225 -2.494 1.359

Changing bonds at start, saddle and product (Å; atoms numbered as listed): N4–C5 1.47, 2.37, 3.36; N6–H14 1.01, 1.15, 2.62; C2–H14 3.21, 1.60, 1.08


CC#CC(N)(O)CS → CC#CC(=O)CS.N (loss of ammonia)

Reactant (Å):
C -0.751 0.252 -0.563
O -1.633 -0.804 -0.883
N -1.553 1.429 -0.259
C 0.116 0.441 -1.810
C 0.073 -0.055 0.618
C 0.751 -0.293 1.586
C 1.578 -0.606 2.746
S 1.119 -0.987 -2.275
H -2.270 -0.849 -0.164
H -1.938 1.816 -1.111
H -0.997 2.135 0.204
H -0.542 0.716 -2.635
H 0.816 1.255 -1.635
H 1.013 -0.482 3.668
H 1.930 -1.635 2.696
H 2.445 0.050 2.787
H 0.091 -1.829 -2.412

Transition state (Å), 1.73 eV above it:
C -0.698 -0.028 -0.579
O -1.609 -1.020 -0.720
N -1.743 1.111 -0.321
C 0.068 0.305 -1.862
C 0.190 -0.116 0.593
C 0.912 -0.203 1.556
C 1.793 -0.355 2.709
S 1.010 -1.132 -2.411
H -2.377 0.130 -0.501
H -1.765 1.856 -1.009
H -1.716 1.480 0.622
H -0.656 0.584 -2.628
H 0.779 1.117 -1.709
H 1.250 -0.183 3.636
H 2.203 -1.363 2.737
H 2.621 0.350 2.661
H -0.018 -1.973 -2.220

Product (Å), at 0.12 eV:
C -0.547 -0.713 -0.604
O -1.640 -1.241 -0.561
N -1.917 1.934 -0.321
C 0.022 -0.167 -1.887
C 0.296 -0.599 0.570
C 1.012 -0.477 1.535
C 1.873 -0.353 2.704
S 1.313 -1.273 -2.517
H -2.602 1.196 -0.427
H -2.367 2.798 -0.596
H -1.729 2.007 0.670
H -0.776 -0.048 -2.613
H 0.504 0.790 -1.704
H 1.286 -0.115 3.589
H 2.394 -1.291 2.885
H 2.614 0.429 2.556
H 0.509 -2.321 -2.723

Changing bonds at start, saddle and product (Å; atoms numbered as listed): C1–N3 1.45, 1.57, 2.99; O2–H9 0.96, 1.40, 2.62; N3–H9 2.39, 1.18, 1.01